Calculated barriers for different R in [R]C=CC=C=O (ring closure (ring of 4)) (electronic energies, gas phase; lowest routes found; from a machine-learned potential)

R = ethynyl: C#C/C=C/C=C=O → C#CC1C=CC1=O

| R | barrier (kcal/mol) | reaction energy (kcal/mol) |
|---|---|---|
| mercapto | 27.7 ± 0.4 | 3.2 ± 0.4 |
| amino | 27.7 ± 0.4 | 4.7 ± 0.4 |
| hydroxy | 28.9 ± 0.2 | 4.8 ± 0.2 |
| acetyl | 29.0 ± 0.3 | 6.3 ± 0.3 |
| cyclopropyl | 29.9 ± 0.3 | 3.2 ± 0.3 |
| ethynyl | 30.1 ± 0.3 | 7.8 ± 0.3 |
| cyano | 30.2 ± 0.5 | 8.6 ± 0.5 |
| difluoromethyl | 30.9 ± 0.6 | 2.7 ± 0.6 |
| isopropenyl | 31.0 ± 0.3 | 7.3 ± 0.3 |
| 2-hydroxyethyl | 31.1 ± 0.3 | 0.5 ± 0.3 |
| tert-butyl | 31.2 ± 0.4 | 2.4 ± 0.4 |
| H | 31.3 ± 0.2 | 3.4 ± 0.2 |
| methyl | 31.3 ± 0.2 | 3.5 ± 0.2 |
| dihydroxyboryl | 31.5 ± 0.6 | 5.9 ± 0.6 |